Computed reactions, easiest found (gas phase, electronic energies; relative to separate molecules; products apart, ions in contact; closed-shell steps only; machine-learned potential)

**C=C=CN(OC=C)C(=O)CC**

| product | barrier (kcal/mol) | reaction energy (kcal/mol) |
|---|---|---|
| C=C(/C=N/C(=O)CC)CC=O | 24 ± 1 | -66 ± 1 |
| C=C(/C=N\C(=O)CC)CC=O | 31 ± 2 | -63 ± 1 |
| C#CCO/C(CC)=N/OC=C | 49 ± 1 | 14 ± 1 |


**C/C=C1/NCO1.O[C@H]1S[C@]1(F)Cl**

| product | barrier (kcal/mol) | reaction energy (kcal/mol) |
|---|---|---|
| CCC1=[NH+]CO1.O=CC(F)([S-])Cl | 4 ± 1 | -19 ± 1 |


**CCO[C@]1(S)C[Si@H]1F**

| product | barrier (kcal/mol) | reaction energy (kcal/mol) |
|---|---|---|
| CCOC(=S)[SiH](C)F | 30 ± 2 | -40 ± 1 |


**C=C1CC1Cl.O=C1C=COC1**

| product | barrier (kcal/mol) | reaction energy (kcal/mol) |
|---|---|---|
| O=C1COC[C@H]1CC1=C[C@@H]1Cl | 43 ± 1 | -9 ± 1 |
| Cl[C@H]1C[C@@]12COC1=C[C@@H]2OC1 | 56 ± 1 | 36 ± 1 |
| Cl[C@H]1C[C@@]12C[C@@H]1C=C(CO1)O2 | 56 ± 1 | 36 ± 1 |
| Cl[C@H]1C[C@]12COC1=C[C@H]2OC1 | 57 ± 1 | 36 ± 1 |
| Cl[C@H]1C[C@@]12COC1=C[C@H]2OC1 | 57 ± 1 | 37 ± 1 |
| Cl[C@H]1C[C@]12C[C@H]1C=C(CO1)O2 | 60 ± 1 | 37 ± 1 |
| ClC1=C(COC2C=COC2)C1 | 62 ± 1 | 19 ± 1 |


**C=C(C)SO.F[C@H](Cl)[C@H]1CO1**

| product | barrier (kcal/mol) | reaction energy (kcal/mol) |
|---|---|---|
| C[C@]1(SO)CO[C@@H]([C@H](F)Cl)C1 | 60 ± 2 | -45 ± 1 |
| CC(C)(SO)[C@@](F)(Cl)[C@H]1CO1 | 61 ± 1 | -25 ± 1 |


**C[C@]1(N)NNC[C@H]1N**

| product | barrier (kcal/mol) | reaction energy (kcal/mol) |
|---|---|---|
| CC1=NNCC1N.N | 57 ± 1 | 4 ± 1 |
| CC(=N)C(N)CNN | 57 ± 1 | 11 ± 1 |
| C[C-]([NH3+])C(N)CN=N | 75 ± 1 | 69 ± 1 |
| C[C@]1(N)[NH2+]N[CH-][C@H]1N | 76 ± 1 | 68 ± 1 |


**CO/C(SC)=C(\C)C(O)S**

| product | barrier (kcal/mol) | reaction energy (kcal/mol) |
|---|---|---|
| CO/C(SC)=C(\C)C=S.O | 38 ± 1 | 6 ± 1 |


**CC(=S)[C@]1(C)C[C@@H](O)[C@@H]1C**

| product | barrier (kcal/mol) | reaction energy (kcal/mol) |
|---|---|---|
| CC(=S)C(C)(C)C(C)C=O | 77 ± 1 | -11 ± 1 |
| CCC(C)(CC=O)C(C)=S | 77 ± 1 | -10 ± 1 |


**CCCS/C=C(\C)O**

| product | barrier (kcal/mol) | reaction energy (kcal/mol) |
|---|---|---|
| C=CC.CC(O)C=S | 51 ± 1 | 25 ± 1 |
| CCCSCC(C)=O | 55 ± 1 | -11 ± 1 |
| C=C(O)C=S.CCC | 66 ± 2 | 15 ± 1 |
| CC#CSCCC.O | 77 ± 1 | 28 ± 1 |
| C=C=CSCCC.O | 85 ± 1 | 30 ± 1 |


**CC1=CCC(=O)OC1**

| product | barrier (kcal/mol) | reaction energy (kcal/mol) |
|---|---|---|
| C=CC(=C)C.O=C=O | 45 ± 1 | -2 ± 1 |
| CC1=CC=C(O)OC1 | 67 ± 1 | 16 ± 1 |
| C/C(=C/C=C=O)CO | 73 ± 1 | 29 ± 1 |
| C/C(C=O)=C/CC=O | 74 ± 1 | 20 ± 1 |
| CC1=CO[C@]2(O)C[C@H]12 | 85 ± 1 | 32 ± 1 |
| C=C1CO[C@]2(O)C[C@H]12 | 85 ± 1 | 38 ± 1 |


**CC[SiH]1CS1**

| product | barrier (kcal/mol) | reaction energy (kcal/mol) |
|---|---|---|
| CC[Si-]1C[SH+]1 | 42 ± 1 | 35 ± 1 |
| CC[Si](C)=S | 55 ± 2 | -17 ± 1 |
| SC[SiH]1CC1 | 66 ± 1 | 31 ± 1 |
| C/C=[SiH]\CS | 69 ± 1 | 42 ± 1 |
| CC[SiH2]C=S | 74 ± 2 | 24 ± 1 |


**C=C1OCC[C@](O)(OC)[C@H]1C**

| product | barrier (kcal/mol) | reaction energy (kcal/mol) |
|---|---|---|
| C/C=C(\C)OCCC(=O)OC | 44 ± 1 | -6 ± 1 |
| C=C[C@](O)(OC)[C@@H](C)C(C)=O | 66 ± 1 | -1 ± 1 |
| C=C1OCC=C(OC)C1C.O | 68 ± 1 | 18 ± 1 |
| CO[C@@]1(O)CCCC(=O)[C@@H]1C | 77 ± 2 | -22 ± 1 |